Loss of methylamine, calculated barrier and reaction energy (gas phase, no zero-point energy; products apart; closed-shell steps only; machine-learned potential)

(barrier, reaction energy; eV)
- C=C(OCC)C(O)NC → C=C(C=O)OCC.CN: 1.83 ± 0.03, 0.47 ± 0.03
- C=C=C=CONCNC → C=C=C=CON=C.CN: 2.25 ± 0.03, 0.48 ± 0.03
- NCC1C=CCC=C1 → CN.c1ccccc1: 2.68 ± 0.09, -0.42 ± 0.03
- C/C=C1/CCC1NC → C/C=C1\C=CC1.CN: 3.09 ± 0.02, 0.95 ± 0.02
- COC(N)(OC)C(C)[SiH2]C → CN.COC(=O)C(C)[SiH2]C: 3.13 ± 0.03, -0.34 ± 0.03
- C/C=C(\C)[Si](C)(N)CN → C=[Si](N)/C(C)=C/C.CN: 3.81 ± 0.03, 2.14 ± 0.03